Loss of water, calculated reaction energy (electronic energies, gas phase; products apart; closed-shell steps only; machine-learned potential)

reaction energy in eV
CN[C@@H](O)[C@@H](C)/C(C)=C/CO>>C/N=C\C(C)/C(C)=C/CO.O  0.57 ± 0.03
BOC(C)C#CSO>>BOC(C)=C=C=S.O  -0.29 ± 0.02
C=C(O)C(/C=C\Cl)CO>>C=C(O)C(=C)/C=C\Cl.O  0.42 ± 0.03
C#CN(OC)C1CN1O>>C#CN(OC)C1C=N1.O  -0.53 ± 0.03
CCC(O)/C(Cl)=C(/S)Cl>>C/C=C/C(Cl)=C(/S)Cl.O  0.37 ± 0.03
C[SiH2][C@@]1(O)CO[C@H]1C>>C[SiH2]C1=COC1C.O  0.34 ± 0.03
CC/C=C(\C)C(C)O>>C=C/C(C)=C/CC.O  0.49 ± 0.01
C#CC(O)(CC)CN=N>>C#C/C(=C/C)CN=N.O  0.43 ± 0.03
C=CC(O)(CC[SiH3])OC>>C=C=C(CC[SiH3])OC.O  1.26 ± 0.03
CN1C(=O)[C@@H](F)[C@@H]1O>>CN1C=C(F)C1=O.O  1.61 ± 0.02